Computed reactions and their energies (gas phase, no zero-point energy)

reactant: C=C1[C@@H]2C[C@:2]2(NC=O)[O:1]1
product: C=C(C1C/[C:2]1=[NH+]\C=O)[O-:1]
bonds: broken O1–C2
reaction energy: 40.1 ± 2.1 kcal/mol

reactant: C=C1O[C@@]2([NH:1]C=[O:2])C[C@@H]12
product: C=C1O[C@@]2(/[N:1]=C/[OH:2])C[C@@H]12
bonds: broken N1–H3; formed O2–H3
reaction energy: 7.5 ± 0.6 kcal/mol